Lowest calculated barriers found (gas phase, electronic energies; reactants and products apart; machine-learned potential)

**CC(=O)C#CC[SiH3]**
* C=C=C=C(C)O[SiH3], Ea = 2.25 ± 0.02 eV; reaction energy -0.14 ± 0.02 eV
* CC(O)=C=C=C[SiH3], Ea = 2.47 ± 0.02 eV; reaction energy 0.60 ± 0.02 eV
* CC1=C=CC[SiH2]O1, Ea = 2.65 ± 0.02 eV; reaction energy -0.67 ± 0.02 eV
* CC(O)=C=C1C[SiH2]1, Ea = 2.71 ± 0.02 eV; reaction energy 1.18 ± 0.02 eV
* C=C(O)C#CC[SiH3], Ea = 3.00 ± 0.02 eV; reaction energy 0.45 ± 0.02 eV

**C[C@@H](N)[C@@H](C)C(=O)O**
* CC=C(O)O.CC=N, Ea = 2.18 ± 0.02 eV; reaction energy 1.97 ± 0.02 eV
* C=CN.CC=C(O)O, Ea = 2.61 ± 0.02 eV; reaction energy 2.10 ± 0.02 eV
* C=CC(C)C(=O)O.N, Ea = 3.22 ± 0.02 eV; reaction energy 0.81 ± 0.02 eV
* CCC(C)N.O=C=O, Ea = 3.32 ± 0.02 eV; reaction energy -0.13 ± 0.02 eV
* CC(=C(O)O)C(C)N, Ea = 3.46 ± 0.02 eV; reaction energy 0.85 ± 0.02 eV
* C.CC(C=N)C(=O)O, Ea = 3.82 ± 0.09 eV; reaction energy 0.79 ± 0.02 eV
* CC=N.CCC(=O)O, Ea = 4.21 ± 0.02 eV; reaction energy 0.82 ± 0.02 eV

**C=C=C(F)C=N.Cl[C@@H]1NN2P[C@H]12**
* N=C/C(F)=C/C[C@@]1(Cl)NN2P[C@@H]21, Ea = 1.58 ± 0.04 eV; reaction energy -1.93 ± 0.04 eV
* C=C(/C(F)=C\N)[C@@]1(Cl)NN2P[C@@H]21, Ea = 1.67 ± 0.04 eV; reaction energy -1.67 ± 0.04 eV

**N/C(=C/F)OC=O**
* N=C=CF.O=CO, Ea = 1.73 ± 0.02 eV; reaction energy 1.12 ± 0.02 eV
* NC=O.O=C=CF, Ea = 1.78 ± 0.02 eV; reaction energy 0.92 ± 0.02 eV
* N/C(O)=C/F.[C-]#[O+], Ea = 2.66 ± 0.02 eV; reaction energy 0.21 ± 0.02 eV
* N=C1O[C@@H](O)[C@@H]1F, Ea = 2.74 ± 0.02 eV; reaction energy 0.27 ± 0.02 eV
* OC1N/C(=C/F)O1, Ea = 2.79 ± 0.02 eV; reaction energy 0.94 ± 0.02 eV